Loss of hydrogen bromide: 12 computed examples (gas phase, electronic energies; products apart; closed-shell steps only; from a machine-learned potential, ±0.7 kcal/mol)

(reaction energy; kcal/mol)
C=C(SN)[C@H](Br)[C@H](C)O | Br.C=C(/C=C(\C)O)SN | 14.1
C/C=C(/C)CC(Cl)Br | Br.C/C=C(C)\C=C/Cl | 17.2
C=CC(S)(S)Br | Br.C=CC(=S)S | 3.1
CC(=O)C(C)(N)C/N=C/Br | Br.CC(=O)C1(C)CN=CN1 | -2.7
CO[C@](C)(O)NS[C@](C)(F)Br | Br.C=C(F)SNC(C)(O)OC | 21.6
C[C@H]([SiH3])[C@]1(Br)CCCOC1 | Br.C/C([SiH3])=C1/CCCOC1 | 22.5
CCN[C@](O)(Cl)[C@H](C)Br | Br.C=CC(O)(Cl)NCC | 23.3
C=C1CCCCC1C(=O)Br | Br.C=C1CCCCC1=C=O | 28.7
CC[C@H]1CC[C@@H](CBr)C1 | Br.C=C1CCC(CC)C1 | 19.6
C[C@H]1C[C@H]2CN2[C@@]1(C)Br | Br.C=C1[C@@H](C)C[C@H]2CN12 | 21.7
FC(Cl)(Br)[SiH2]CS | Br.F/C(Cl)=[SiH]/CS | 40.9
CC1(C)CCCOC1CBr | Br.C=C1OCCCC1(C)C | 18.6